Easiest reactions found, calculated (gas phase, electronic energies; reactants and products apart; closed-shell steps only; machine-learned potential)

CS/C(C)=C\C[SiH3]
* C=CC(C)([SiH3])SC, activation energy 48.2 ± 0.5 kcal/mol; energy change +4.6 ± 0.5 kcal/mol
* CS[C@H](C)[C@@H]1C[SiH2]1, activation energy 57.6 ± 0.5 kcal/mol; energy change +12.5 ± 0.5 kcal/mol
* C.CC(=S)/C=C\[SiH3], activation energy 65.9 ± 0.5 kcal/mol; energy change +17.5 ± 0.5 kcal/mol
* C=CC(C)(C)S[SiH3], activation energy 67.0 ± 0.5 kcal/mol; energy change -13.4 ± 0.5 kcal/mol
* C.CC(=S)/C=C/[SiH3], activation energy 69.9 ± 0.5 kcal/mol; energy change +13.9 ± 0.5 kcal/mol
* C=C=CC[SiH3].CS, activation energy 85.3 ± 0.5 kcal/mol; energy change +38.5 ± 0.5 kcal/mol
* C/C=C(/C[SiH3])SC, activation energy 110.3 ± 0.5 kcal/mol; energy change +1.7 ± 0.5 kcal/mol

CC(/N=C(/S)Cl)C(=S)SCF
* CC(N=C=S)C(=S)SCF.Cl, activation energy 27.3 ± 0.8 kcal/mol; energy change 0.0 ± 0.8 kcal/mol
* CC(NC(=S)Cl)C(=S)SCF, activation energy 31.0 ± 0.8 kcal/mol; energy change -9.1 ± 0.8 kcal/mol
* C=S.CC(/N=C(/S)Cl)C(F)=S, activation energy 66.7 ± 0.8 kcal/mol; energy change +27.5 ± 0.8 kcal/mol

C/C=C(/Br)S/N=C/O
* C/C=C(/Br)SNC=O, activation energy 34.3 ± 0.6 kcal/mol; energy change -11.1 ± 0.6 kcal/mol
* CCC(=S)Br.N#CO, activation energy 47.2 ± 0.6 kcal/mol; energy change +8.6 ± 0.6 kcal/mol
* C=C[C@]1(Br)SN[C@@H]1O, activation energy 57.8 ± 0.6 kcal/mol; energy change +12.5 ± 0.6 kcal/mol

CP(C)CS.N=CSCN
* CP(C)CSC(N)SCN, activation energy 32.4 ± 0.8 kcal/mol; energy change -12.9 ± 0.7 kcal/mol

CCCCCN=N
* C=CCC.C=NN, activation energy 50.3 ± 0.5 kcal/mol; energy change +22.3 ± 0.5 kcal/mol
* CCCC/C=N/N, activation energy 65.3 ± 0.5 kcal/mol; energy change -4.9 ± 0.5 kcal/mol
* C=NNCCCC, activation energy 78.7 ± 2.1 kcal/mol; energy change +2.8 ± 0.5 kcal/mol

C[C@]1(S)CC[C@@H](ON)N1
* CC1=NC(ON)CC1.S, activation energy 32.8 ± 0.6 kcal/mol; energy change +13.9 ± 0.6 kcal/mol
* C[C@]1([S-])CC[C@@H](ON)[NH2+]1, activation energy 37.5 ± 0.6 kcal/mol; energy change +22.0 ± 0.6 kcal/mol
* CC1(S)CCC=N1.NO, activation energy 57.4 ± 0.6 kcal/mol; energy change +16.1 ± 0.6 kcal/mol
* C=C(S)CCC(N)ON, activation energy 74.2 ± 0.6 kcal/mol; energy change +13.9 ± 0.6 kcal/mol

ONC1=CCCCC1
* ON=C1CCCCC1, activation energy 56.2 ± 0.6 kcal/mol; energy change -13.6 ± 0.6 kcal/mol
* C1CCC2(CC1)NO2, activation energy 66.6 ± 0.6 kcal/mol; energy change +2.5 ± 0.6 kcal/mol

C#CC(=O)/C=C(/C)C1(F)CO1
* C#CC(=O)C1OCC(F)=C1C, activation energy 55.4 ± 0.8 kcal/mol; energy change -15.5 ± 0.8 kcal/mol
* CC1=CC(O)=C=C[C@H]2O[C@@]12F, activation energy 89.9 ± 0.8 kcal/mol; energy change -6.5 ± 0.8 kcal/mol